Loss of hydrogen chloride: 6 computed examples (electronic energies, gas phase; products apart; closed-shell steps only; ±3 kJ/mol)

reaction energy, barrier in kJ/mol
C=C1CS/C1=C(\C)Cl → C=C=C1SCC1=C.Cl: 144, 300
CC1NCP(C)N=C1Cl → CC1=C=NP(C)CN1.Cl: 206, 220
FCN1CCCO[SiH2]C1(Cl)Cl → Cl.FCN1CCCO[SiH]=C1Cl: 153, 207
C/C(Cl)=C1/CCOCO1 → C=C=C1CCOCO1.Cl: 148, 311
CCC1(Cl)C[SiH2]P1 → CCC1=P[SiH2]C1.Cl: 55, 196
C[C@H](C(=N)Cl)[C@@H](C)O → C[C@H](C#N)[C@@H](C)O.Cl: 24, 186